Calculated reactions and barriers (gas phase, electronic energies; reactants and products apart; closed-shell steps only)

CN(C)[SiH2:1]Cl.c1ccc([OH:2])cc1 → CN(C)[SiH:1](Cl)[O:2]c1ccccc1.[H:3][H:4] (exchange): broken Si1–H3, O2–H4; formed Si1–O2, H3–H4; activation energy 33.9 ± 0.8 kcal/mol, energy change -21.2 ± 0.8 kcal/mol

CN(C)[SiH2:1]Cl.O[c:2]1cc[cH:3]cc1 → CN(C)[SiH:1](Cl)[C:2]1(O)C=C[CH2:3]C=C1 (addition): broken Si1–H4; formed Si1–C2, H4–C3; activation energy 46.5 ± 0.8 kcal/mol, energy change 7.9 ± 0.8 kcal/mol

CN(C)[SiH2:1]Cl.Oc1c[cH:3]cc[cH:2]1 → CN(C)[Si@@H:1](Cl)[C@H:2]1C=C[CH2:3]C=C1O (addition): broken Si1–H4; formed Si1–C2, H4–C3; activation energy 50.4 ± 0.8 kcal/mol, energy change 0.1 ± 0.8 kcal/mol

CC[C@@H:1]1[C@H]2C[N:2]21.S=C1ONS[CH2:3]1 → CC[CH2:1][C@H]1C[N:2]1[C@@H:3]1SNOC1=S (two become one): broken C1–N2, C3–H4; formed C1–H4, N2–C3; activation energy 62.5 ± 2.2 kcal/mol, energy change -37.3 ± 0.8 kcal/mol

C[NH:2]C.N[SiH2:1]Cl → C[N:2](C)[SiH:1](N)Cl.[H:3][H:4] (exchange): broken Si1–H3, N2–H4; formed Si1–N2, H3–H4; activation energy 35.5 ± 0.4 kcal/mol, energy change -14.1 ± 0.4 kcal/mol

CN[CH3:2].N[SiH2:1]Cl → CN[CH2:2][SiH:1](N)Cl.[H:3][H:4] (exchange): broken Si1–H3, C2–H4; formed Si1–C2, H3–H4; activation energy 67.1 ± 0.4 kcal/mol, energy change 3.2 ± 0.4 kcal/mol

C[NH:3][CH3:2].N[SiH2:1]Cl → C[NH:3][SiH:1](N)Cl.[CH4:2] (exchange): broken Si1–H4, C2–N3; formed Si1–N3, H4–C2; activation energy 71.0 ± 0.4 kcal/mol, energy change -36.5 ± 0.4 kcal/mol

C[NH:3]C.N[SiH2:1][Cl:2] → C[N:3](C)[Cl:2].N[SiH3:1] (exchange): broken Si1–Cl2, N3–H4; formed Si1–H4, Cl2–N3; activation energy 96.4 ± 0.4 kcal/mol, energy change 62.5 ± 0.4 kcal/mol

S[SiH2:1][Cl:2].[CH3:3][BH2:4] → S[SiH2:1][CH3:3].[Cl:2][BH2:4] (exchange): broken Si1–Cl2, C3–B4; formed Si1–C3, Cl2–B4; activation energy 35.1 ± 0.4 kcal/mol, energy change 0.7 ± 0.3 kcal/mol

B[CH3:2].S[SiH2:1]Cl → B[CH2:2][SiH:1](S)Cl.[H:3][H:4] (exchange): broken Si1–H3, C2–H4; formed Si1–C2, H3–H4; activation energy 64.8 ± 0.3 kcal/mol, energy change -1.6 ± 0.3 kcal/mol